Isomers, calculated energies in eV (gas phase, no zero-point energy; best shapes found; ±0.04 eV)

isomer,energy
CC(OC=O)C(N)=O,0.00
CC(C=O)OC(N)=O,0.20
C[C@@H]1O[C@H](N)OC1=O,0.31
CC(OC=N)C(=O)O,0.48
CC(O)C(=O)OC=N,0.88

isomer,energy
C=CC(CC(=O)O)SC/C=C\C=O,0.00
C[C@@H]1OC(=O)C[C@H]1S/C=C/[C@@H]1CO1,0.42
O=C(O)C/C=C/C[C@H](C=S)[C@@H]1CO1,0.81
C=C[C@@H](CC(=O)O)S/C=C/[C@@H]1CO1,0.89
OC1(O)CC=C(S/C=C/C2CO2)C1,1.11
C=C(O)OC/C=C\S/C=C/C1CO1,2.35

isomer,energy
CC(=O)OC1=CCCCS1,0.00
CC(=O)O/C=C\CCC=S,0.78
C=CSC(C=C)OC(C)=O,0.98

isomer,energy
C=C[C@@H]1S[C@H](CC2CC2)C[C@H]1C,0.00
C=CC(S/C=C/C(=C)C)C(C)C,0.29
CC(C)/C=C/CC(C=S)C1CC1,0.75
C=CC(S/C=C/C1CC1)C(C)C,0.83